Isomers, calculated energies in kcal/mol (electronic energies, gas phase; best shapes found; ±0.7 kcal/mol)

| isomer | energy |
|---|---|
| F[C@@]12N=CC[C@@H]1OC=CN2 | 0.0 |
| N=C[C@@H]1O[C@H]2C[C@@H]1N=C2F | 11.3 |
| N/C=C1/O[C@H]2C[C@@H]1N=C2F | 14.4 |
| N=C=C[C@@H]1C[C@H](O)C(F)=N1 | 15.8 |
| N=C[C@@H]1O[C@@]2(F)C=C[C@@H]1N2 | 17.3 |